Easiest reactions found, calculated (electronic energies, gas phase; machine-learned potential, ±0.6 kcal/mol)

**C[C@]12C[C@H]1CC(S)=C2O**

| product | barrier (kcal/mol) | reaction energy (kcal/mol) |
|---|---|---|
| C[C@]12C[C@H]1C[C@@H](S)C2=O | 38.3 | -7.4 |
| CC1=C(O)C(S)=CCC1 | 57.9 | -8.5 |
| CC1=C(O)C(S)C=CC1 | 61.2 | -8.9 |
| CC1=C(O)C(S)CC=C1 | 70.9 | -8.8 |
| CC1=C([O-])C(=[SH+])CC1C | 77.4 | 12.3 |